Computed reactant, transition state and product (electronic energies, gas phase; from a machine-learned potential, ±3 kJ/mol)

CC=C=C1[C@@H]2N[C@@H]2[C@]1(C)Cl → C=C(Cl)[C@H]1N[C@H]1C#CCC

20
reactant, positions in Å
C -0.59 1.00 3.15
C -1.39 0.93 1.89
C -0.88 0.63 0.72
C -0.35 0.30 -0.43
C 0.31 1.02 -1.56
N -0.44 0.62 -2.77
C 0.59 -0.28 -2.24
C -0.02 -1.05 -1.07
C 1.00 -1.85 -0.29
Cl -1.40 -2.10 -1.49
H -0.65 2.00 3.59
H 0.46 0.77 2.97
H -0.97 0.30 3.89
H -2.45 1.14 1.95
H 0.89 1.93 -1.53
H -0.03 1.12 -3.55
H 1.44 -0.59 -2.84
H 1.86 -1.22 -0.06
H 1.33 -2.71 -0.86
H 0.56 -2.19 0.65

20
transition state, 222 kJ/mol above the reactant
C 0.12 0.32 2.95
C -0.91 0.39 1.86
C -0.66 1.15 0.71
C -0.27 1.42 -0.41
C 0.24 1.30 -1.75
N -0.73 0.74 -2.71
C 0.35 -0.12 -2.20
C -0.07 -1.18 -1.25
C 0.34 -1.42 0.09
Cl -1.13 -2.35 -1.96
H 0.05 1.19 3.61
H 1.12 0.30 2.54
H -0.03 -0.57 3.56
H -1.94 0.21 2.13
H 0.96 2.02 -2.11
H -0.47 1.05 -3.64
H 1.11 -0.40 -2.92
H 1.26 -0.89 0.35
H 0.38 -2.47 0.36
H -0.43 -0.93 0.89

20
product, -20 kJ/mol relative to the reactant
C 0.10 1.14 3.27
C -1.00 0.64 2.33
C -0.60 0.72 0.92
C -0.26 0.77 -0.23
C 0.14 0.85 -1.61
N -0.84 0.40 -2.63
C 0.41 -0.35 -2.46
C 0.28 -1.74 -1.97
C 0.69 -2.19 -0.79
Cl -0.44 -2.81 -3.14
H 0.35 2.17 3.06
H 1.00 0.54 3.17
H -0.24 1.07 4.31
H -1.91 1.21 2.48
H 0.74 1.72 -1.86
H -0.78 1.00 -3.45
H 1.17 -0.22 -3.23
H 1.13 -1.51 -0.09
H 0.59 -3.23 -0.53
H -1.24 -0.40 2.56

Bond lengths, start to saddle to product (Å; atoms in order): C4–C8 1.54, 2.74, 3.10; C9–H20 1.09, 1.21, 4.27; C2–H20 3.87, 1.71, 1.09


C=C(OC)C(C)/N=C/C → C=C(OC)[C-](C)/[NH+]=C/C ([1,2] hydrogen shift)

22
reactant, positions in Å
C -0.42 1.62 -0.91
C 0.15 1.09 0.16
O 0.64 1.78 1.23
C 0.53 3.18 1.17
C 0.38 -0.39 0.39
C 1.87 -0.71 0.41
N -0.26 -1.16 -0.67
C -1.12 -2.02 -0.31
C -1.82 -2.89 -1.30
H -0.55 2.69 -1.04
H -0.76 0.96 -1.69
H 0.97 3.57 2.08
H -0.52 3.48 1.12
H 1.06 3.58 0.30
H -0.05 -0.63 1.37
H 2.02 -1.76 0.63
H 2.37 -0.11 1.16
H 2.30 -0.49 -0.57
H -1.39 -2.14 0.74
H -1.46 -2.68 -2.30
H -2.90 -2.72 -1.26
H -1.65 -3.94 -1.06

22
transition state, 304 kJ/mol above the reactant
C -0.91 1.55 -0.26
C 0.12 0.96 0.38
O 0.78 1.52 1.44
C 0.36 2.80 1.84
C 0.72 -0.32 0.04
C 2.22 -0.39 -0.07
N 0.05 -1.36 -0.66
C -1.21 -1.49 -1.01
C -1.71 -2.83 -1.41
H -1.31 2.50 0.04
H -1.33 1.09 -1.14
H 1.01 3.09 2.66
H -0.68 2.79 2.19
H 0.45 3.52 1.03
H 0.44 -1.67 0.39
H 2.54 -1.42 -0.22
H 2.70 0.01 0.82
H 2.57 0.19 -0.93
H -1.90 -0.66 -0.94
H -0.90 -3.56 -1.39
H -2.13 -2.82 -2.42
H -2.50 -3.18 -0.74

22
product, 132 kJ/mol relative to the reactant
C -1.02 1.54 -0.32
C 0.10 1.04 0.25
O 0.91 1.78 1.07
C 0.58 3.14 1.24
C 0.65 -0.28 0.11
C 2.04 -0.57 0.57
N -0.04 -1.31 -0.43
C -1.27 -1.51 -0.91
C -1.67 -2.90 -1.28
H -1.33 2.56 -0.15
H -1.59 0.98 -1.03
H 1.36 3.56 1.87
H -0.38 3.26 1.74
H 0.56 3.67 0.29
H 0.54 -2.14 -0.49
H 2.34 -1.58 0.28
H 2.15 -0.49 1.65
H 2.76 0.13 0.13
H -2.00 -0.74 -0.78
H -0.80 -3.51 -1.51
H -2.30 -2.90 -2.17
H -2.23 -3.41 -0.48

Changing bonds at start, saddle and product (Å; atoms numbered as listed): C5–H15 1.10, 1.42, 1.96; N7–H15 2.11, 1.17, 1.01


CSCC(=S)C(C)(C)N → C=C(S)C(C)(C)N.C=S

22
reactant, positions in Å
C 2.83 1.51 0.20
S 1.20 2.02 0.73
C 0.22 1.58 -0.75
C 0.11 0.09 -0.83
S 1.05 -0.74 -1.86
C -0.89 -0.61 0.10
C -1.96 -1.26 -0.77
C -0.17 -1.68 0.93
N -1.56 0.38 0.95
H 3.14 2.06 -0.69
H 2.87 0.44 -0.01
H 3.51 1.74 1.02
H -0.75 2.04 -0.59
H 0.71 1.98 -1.63
H -1.51 -1.99 -1.44
H -2.48 -0.51 -1.36
H -2.69 -1.77 -0.14
H 0.33 -2.40 0.29
H -0.90 -2.20 1.55
H 0.57 -1.21 1.58
H -2.36 -0.06 1.40
H -0.94 0.69 1.69

22
transition state, 166 kJ/mol above the reactant
C 2.89 1.23 0.24
S 1.55 2.06 0.74
C -0.08 1.66 -0.94
C -0.01 0.30 -0.82
S 1.30 -0.48 -1.64
C -0.90 -0.49 0.13
C -1.87 -1.32 -0.72
C -0.08 -1.41 1.03
N -1.70 0.46 0.91
H 3.59 1.70 -0.44
H 2.27 0.28 -0.81
H 3.26 0.41 0.84
H -0.86 2.21 -0.44
H 0.47 2.16 -1.73
H -1.32 -2.01 -1.36
H -2.49 -0.67 -1.33
H -2.51 -1.91 -0.07
H 0.48 -2.15 0.45
H -0.75 -1.94 1.71
H 0.63 -0.83 1.62
H -2.41 -0.05 1.41
H -1.10 0.90 1.60

22
product, 122 kJ/mol relative to the reactant
C 3.06 1.36 0.80
S 1.82 2.34 1.12
C -0.45 1.64 -1.32
C -0.11 0.40 -0.97
S 1.21 -0.36 -1.90
C -0.87 -0.44 0.05
C -1.78 -1.42 -0.68
C 0.08 -1.20 0.98
N -1.73 0.48 0.81
H 3.88 1.67 0.16
H 1.90 -0.85 -0.87
H 3.12 0.36 1.21
H -1.32 2.10 -0.88
H 0.12 2.19 -2.05
H -1.19 -2.09 -1.32
H -2.49 -0.89 -1.30
H -2.32 -2.03 0.04
H 0.65 -1.96 0.45
H -0.52 -1.71 1.74
H 0.76 -0.51 1.48
H -2.30 -0.06 1.44
H -1.16 1.09 1.38

Bond lengths, start to saddle to product (Å; atoms in order): C1–H11 1.09, 1.54, 3.01; S2–C3 1.82, 2.37, 3.40; S5–H11 2.86, 1.48, 1.34